Lowest calculated barriers found (gas phase, no zero-point energy; products apart; from a machine-learned potential, ±3 kJ/mol)

Start: C=CC([SiH3])O/C=C/C(=O)OC
* COC(=O)C(C=O)C/C=C\[SiH3], ΔE -63 kJ/mol, barrier 118 kJ/mol
* C=C=C[SiH3].COC(=O)CC=O, ΔE 66 kJ/mol, barrier 220 kJ/mol